Computed reactant, transition state and product (electronic energies, gas phase; machine-learned potential, ±0.7 kcal/mol)

CN(C)OC(N)C(Cl)=C=O → CN(C)OC=N.O=C=CCl

Reactant (Å):
C 2.24 0.71 -0.63
N 0.90 0.16 -0.78
C 0.94 -1.14 -1.43
O 0.45 -0.10 0.57
C -0.73 0.63 0.80
N -0.93 0.50 2.22
C -1.91 0.14 -0.03
Cl -2.16 0.64 -1.66
C -2.82 -0.66 0.49
O -3.62 -1.35 0.98
H 2.90 0.02 -0.09
H 2.63 0.89 -1.62
H 2.18 1.65 -0.09
H -0.07 -1.54 -1.50
H 1.58 -1.85 -0.90
H 1.33 -0.99 -2.44
H -0.57 1.68 0.55
H -1.79 0.95 2.52
H -0.97 -0.47 2.49

Transition state (Å), 45.5 kcal/mol above it:
C 2.58 0.04 -0.29
N 1.15 -0.02 -0.55
C 0.77 -1.30 -1.15
O 0.54 -0.07 0.79
C -0.39 0.83 0.88
N -1.10 0.89 1.96
C -2.82 0.95 -0.38
Cl -3.38 1.86 -1.72
C -2.66 -0.31 -0.19
O -2.37 -1.39 0.26
H 2.93 -0.80 0.32
H 3.08 0.02 -1.25
H 2.81 0.98 0.21
H -0.31 -1.37 -1.18
H 1.18 -2.15 -0.60
H 1.17 -1.30 -2.16
H -0.54 1.53 0.07
H -2.00 1.33 1.82
H -1.04 0.12 2.62

Product (Å), at 6.4 kcal/mol:
C 2.87 -0.16 -0.18
N 1.45 -0.31 -0.43
C 1.11 -1.68 -0.80
O 0.83 -0.10 0.86
C -0.19 0.78 0.75
N -0.97 1.07 1.71
C -3.53 1.43 -0.13
Cl -4.80 2.15 -1.04
C -3.12 0.22 -0.43
O -2.75 -0.85 -0.71
H 3.23 -0.86 0.58
H 3.39 -0.35 -1.12
H 3.08 0.85 0.13
H 0.04 -1.76 -0.93
H 1.45 -2.40 -0.05
H 1.60 -1.90 -1.75
H -0.28 1.23 -0.23
H -3.07 1.95 0.69
H -0.73 0.54 2.54

Bond lengths, start to saddle to product (Å; atoms in order): C5–C7 1.52, 2.74, 3.51; N6–H18 1.01, 1.02, 2.49; C7–H18 2.67, 2.37, 1.08